Isomers, calculated energies in kcal/mol (gas phase, electronic energies; best shapes found; machine-learned potential, ±0.7 kcal/mol)

C[C@H](CO)C(=S)CS[C@@H](C)F  0
C/C(CO)=C(/S)CSC(C)F  5
C[C@@H]1COS[C@@H]1CS[C@@H](C)F  5

---

CCC/C(=N\PC)SS  0
CCCC(=S)N(S)PC  8
CC/C=C(\S)N(S)PC  23

---

C=C1NC(N)SC=C1CC  0
C=C1N=CNSCC1CC  11
C=C(NC=N)/C(=C/S)CC  11
C=C(/N=C/N)C(C=S)CC  11
CCC(C=S)/C(C)=N/C=N  13
C=C(NC=N)C(C=S)CC  14
CCC(C=S)/C(C)=N\C=N  14

---

NO[C@@]1(O)C(=O)NO[C@H]1Cl  0
NO[C@@]1(O)C(O)=NO[C@H]1Cl  4
O[C@]12NO[C@@H](Cl)[C@@]1(O)ON2  15

---

C=C1OC1(C)/C(C)=C/S  0
C#CC(C)(O)/C(C)=C/S  0
C#C[C@@](C)(O)[C@H](C)C=S  1
C=C1[C@](C)(C=S)[C@]1(C)O  2
C=C1[C@@](C)(O)[C@]1(C)C=S  2
C#C[C@@]1(C)O[C@@]1(C)CS  8

---

CC(=N)C(C)(F)CCN  0
C=C(N)C(C)(F)CCN  4
[CH-]=C([NH3+])C(C)(F)CCN  63